Loss of hydrogen sulfide, calculated reaction energy (gas phase, electronic energies; products apart; closed-shell steps only; machine-learned potential, ±0.6 kcal/mol)

reaction energy in kcal/mol
NC(S)(S)/C=C\S>>N/C(S)=C/C=S.S  +5.3
C[C@@]1(O)CO[C@](O)(S)P1O>>CC1(O)COC(=O)P1O.S  -0.1
CC[C@@H]1CC[C@]1(N)S>>CCC1CCC1=N.S  +16.1
O=C(Cl)C1=CCCN1S>>O=C(Cl)C1=NCC=C1.S  -0.9
BN(N)C(S)(CC)OC>>BN(N)/C(=C\C)OC.S  +18.7
COCC(N)S>>COCC=N.S  +18.9
C=NNC(S)C(C)C>>C=N/N=C/C(C)C.S  +10.9
COCC(N)S>>CO/C=C\N.S  +17.9
C=NNC(S)C(C)C>>C=NNC=C(C)C.S  +16.9
CC[C@@](N)(S)[C@@H](C)S>>C=CC(N)(S)CC.S  +21.4
N#CC(=O)CCC(=O)S>>N#CC(=O)CC=C=O.S  +32.9
CC[C@@](N)(S)[C@@H](C)S>>C/C=C(\N)C(C)S.S  +14.7